C#CCC(C)=O with 6 partners: lowest computed barriers found (electronic energies, gas phase; relative to the pair in contact; products in contact; closed-shell steps only; ±0.02 eV)

| partner | products | barrier (eV) | reaction energy (eV) |
|---|---|---|---|
| azide ion | C#C/C=C(\C)[O-].[N-]=[N+]=N | 0.52 | +0.40 |
| acetate | C#C/C=C(\C)[O-].CC(=O)O | 0.44 | +0.15 |
| cyanomethanide | C#CCC(=C)[O-].CC#N | 0.41 | -0.51 |
| acetaldehyde enolate | C#C/C=C(\C)[O-].C=CO | 0.22 | -0.17 |
| bromide | CC(=O)CBr.[C-]#C | 2.72 | +2.69 |
| methanethiolate | C#C/C=C(\C)[O-].CS | 0.33 | +0.02 |